Loss of hydrogen fluoride: 10 computed examples (gas phase, electronic energies; products apart, ions in contact; closed-shell steps only; machine-learned potential, ±0.6 kcal/mol)

barrier, reaction energy in kcal/mol
C[CH+]CC(F)F → C/C=C/[CH+]F.F: 30.5, -11.8
BOC#CO/C(=C\N)C(F)S → BOC#CO/C([C]N)=C\S.F: 39.5, 35.8
NCC1(C(=O)F)CN1 → F.O=C1NCC12CN2: 45.4, 18.9
OC(O)=C/C(F)=N/S → F.OC(O)=CC#[N+][S-]: 50.0, 25.3
OB[C@@]1([C@H](F)CO)N[C@H]1F → F.OB[C@]1([C@H](F)CO)C=N1: 53.8, 23.2
CC(C)CC(C)CF → C=C(C)CC(C)C.F: 62.4, 10.5
C[C@@H](CF)[C@@H]1CCC(=O)C1 → C=C(C)C1CCC(=O)C1.F: 63.7, 11.2
COC#CSC(=S)C(C)F → C=CC(=S)SC#COC.F: 64.6, 14.4
N=C(N)CC(F)(F)F → F.N=C(N)C=C(F)F: 76.0, 29.7
CCC1C=C(F)CC1 → CCC1C=C=CC1.F: 111.1, 74.7